Isomers by computed energy, kcal/mol (electronic energies, gas phase; best shapes found; ±0.6 kcal/mol)

CC1(O)CCOC=N1 < CC1(CO)COC=N1 < CC/C(CO)=N\C=O < C/C(CCO)=N/C=O < C[C@@]12CO[C@@H](N1)OC2
0.0, 4.4, 8.7, 9.3, 11.2

---

C=N[C@](C)(F)[C@H](C)F < C/C(=N\CF)C(C)F < C/C(F)=C(/C)NCF
0.0, 3.5, 4.3

---

C[C@H]1S[C@](C)(C=O)[C@H]1C < C[C@H]1S[C@@H]2O[C@]2(C)[C@H]1C < CC(=S)C(C)/C(C)=C\O
0.0, 3.9, 7.9

---

CC[C@H]1CC[C@H](F)C1=O < CC/C=C1\OCCC1F < C=CC(F)C(=O)CCC < CCCC1=[O+][CH-]CC1F
0.0, 15.3, 15.9, 61.5